Calculated reaction energies (gas phase, electronic energies; products apart; machine-learned potential)

reactant: CC(CCC1CC1)C(=O)N=[N+]=[N-]
product: CC(CCC1CC1)N=C=O.N#N
reaction energy: -227 ± 4 kJ/mol

reactant: CC(CCC1CC1)C(=O)N=[N+]=[N-]
product: CC(=C=O)CCC1CC1.[N-]=[N+]=N
reaction energy: 153 ± 4 kJ/mol

reactant: CC(CCC1CC1)C(=O)N=[N+]=[N-]
product: CC(CCC1CC1)/N=N\N=C=O
reaction energy: 67 ± 4 kJ/mol

reactant: CC(CCC1CC1)C(=O)N=[N+]=[N-]
product: N=NN1CC(CCC2CC2)C1=O
reaction energy: 89 ± 4 kJ/mol

reactant: CC(CCC1CC1)C(=O)N=[N+]=[N-]
product: C/C=C(/[O-])N=[N+]=NCCC1CC1
reaction energy: 304 ± 9 kJ/mol

reactant: CC(CCC1CC1)C(=O)N=[N+]=[N-]
product: CN=[N+]=N/C([O-])=C\CCC1CC1
reaction energy: 311 ± 9 kJ/mol